Calculated reaction energies (electronic energies, gas phase; reactants and products apart; from a machine-learned potential, ±0.6 kcal/mol)

Start: C/C=C/S[SiH3].OC(Cl)CBr

| product | reaction energy (kcal/mol) |
|---|---|
| CC[C@@H](O[C@H](Cl)CBr)S[SiH3] | -15.6 |
| C[C@@H](CS[SiH3])O[C@H](Cl)CBr | -16.4 |
| CC[C@@H](O[C@@H](Cl)CBr)S[SiH3] | -16.3 |

Start: C=C/C=C(/C)S.N/N=C(/O)S

| product | reaction energy (kcal/mol) |
|---|---|
| C=C[C@@H](C(C)=S)[C@](O)(S)NN | -4.3 |
| C[C@@]1(S)C=CCN(N)[C@@]1(O)S | -14.4 |

Start: CN=C=C(C#N)CO

| product | reaction energy (kcal/mol) |
|---|---|
| C=O.CNC#CC#N | +32.0 |
| C=O.CN=C=C=C=N | +44.8 |
| C=O.CN=C=CC#N | +26.8 |
| C=N/C=C(\C#N)CO | -5.4 |
| C/N=C/C1(C#N)CO1 | +9.5 |